Calculated reactions, lowest barriers found (gas phase, no zero-point energy; reactants and products apart; closed-shell steps only; machine-learned potential)

From C=C[C@@](Cl)(CC)[C@H](C)OCC

| product | barrier (kJ/mol) | reaction energy (kJ/mol) |
|---|---|---|
| C=C=C(CC)C(C)OCC.Cl | 241 ± 3 | 115 ± 3 |
| C=CC(Cl)(C=C)CC.CCO | 298 ± 3 | 78 ± 3 |
| CCO[C@H]1C[C@H](C)[C@@]1(Cl)CC | 324 ± 9 | -14 ± 3 |
| CC[C@]1(Cl)CC[C@@H](C)O[C@H]1C | 407 ± 3 | -117 ± 3 |
| CC[C@]1(Cl)CCCCO[C@H]1C | 409 ± 3 | -73 ± 3 |


From C=C1CPC1C=C=CC

| product | barrier (kJ/mol) | reaction energy (kJ/mol) |
|---|---|---|
| C#CC(C)CC1=CPC1 | 159 ± 3 | 9 ± 3 |
| C=C(/C=C/C#CC)CP | 209 ± 3 | -5 ± 3 |
| C#CCP/C=C/C=C/C | 248 ± 3 | 0 ± 3 |


From C=C(C)OBC.NCC#CS

| product | barrier (kJ/mol) | reaction energy (kJ/mol) |
|---|---|---|
| CBOC(C)(C)C(=C=S)CN | 80 ± 3 | -161 ± 3 |
| C=C(C/C(=C/S)CN)OBC | 136 ± 3 | -152 ± 3 |
| C=C(C)OB/C(CN)=C(/C)S | 235 ± 3 | -164 ± 3 |


From C=C(NCN)C(=C)SC

| product | barrier (kJ/mol) | reaction energy (kJ/mol) |
|---|---|---|
| CSC1=C(NCN)CC1 | 173 ± 3 | 19 ± 3 |
| C=C(SC)C(C)=N.C=N | 186 ± 3 | 68 ± 3 |
| C=C([N-]C[NH3+])C(=C)SC | 217 ± 3 | 197 ± 3 |
| C=C=C(C)NCN.C=S | 220 ± 3 | 183 ± 3 |
| C=C(N)C(=C)SC.C=N | 281 ± 3 | 82 ± 3 |


From CC(O)(C[SiH3])NO

| product | barrier (kJ/mol) | reaction energy (kJ/mol) |
|---|---|---|
| CC(=O)C[SiH3].NO | 177 ± 2 | 49 ± 2 |
| C=C(C)O.ON[SiH3] | 217 ± 2 | 64 ± 2 |
| C/C(C[SiH3])=N/O.O | 221 ± 2 | 7 ± 2 |
| CNC(=O)C[SiH3].O | 263 ± 2 | -166 ± 2 |


From C=C(C)/C=N\Cl.C=C(CP)OC

| product | barrier (kJ/mol) | reaction energy (kJ/mol) |
|---|---|---|
| C=C(C)C(C/C(=C/P)OC)NCl | 125 ± 4 | -58 ± 4 |
| CO/C(=C\C/C(C)=C\NCl)CP | 157 ± 9 | -64 ± 4 |
| C=C(C)/C(Cl)=N\C(C)(CP)OC | 174 ± 4 | -166 ± 4 |


From OCN(C#[S+])[B-](F)(F)F

| product | barrier (kJ/mol) | reaction energy (kJ/mol) |
|---|---|---|
| OCN(B(F)F)C(F)=S | 129 ± 3 | 55 ± 3 |


From NC(=C=O)C1NO1

| product | barrier (kJ/mol) | reaction energy (kJ/mol) |
|---|---|---|
| Nc1c[nH]oc1=O | 135 ± 2 | -203 ± 2 |
| N[C@@]12N[C@@H]1OC2=O | 137 ± 9 | -147 ± 2 |
| NC(=O)C(N)=C=O | 169 ± 9 | -313 ± 2 |
| Nc1co[nH]c1=O | 181 ± 2 | -183 ± 2 |
| NC#CONC=O | 273 ± 3 | 72 ± 2 |